Isomers, calculated energies in kcal/mol (gas phase, no zero-point energy; best shapes found; ±0.6 kcal/mol)

| isomer | energy |
|---|---|
| C[C@H](Br)[C@](C)(CO)CCl | 0 |
| COCC(C)(CCl)CBr | 9 |
| COC(C)(CCl)CCBr | 11 |
| CCC(CCl)(CBr)OC | 13 |

| isomer | energy |
|---|---|
| CNCC(C)OC=O | 0 |
| C[C@H]1CNC[C@H](O)O1 | 0 |
| C/C=C/NCC(O)O | 7 |
| CC(O)CNCC=O | 11 |
| CC(O)CN/C=C\O | 15 |
| C=CCNCC(O)O | 17 |

| isomer | energy |
|---|---|
| C=C1OP(O)O/C1=C\O | 0 |
| C#C/C(=C/O)OP(O)O | 26 |
| O/C=C1C=C/1OP(O)O | 49 |

| isomer | energy |
|---|---|
| C=C=NC(=S)C(C)=S | 0 |
| C=C=NC(=S)C(=C)S | 2 |
| C#C/N=C(\S)C(C)=S | 6 |